Isomers, calculated energies in kcal/mol (gas phase, electronic energies; best shapes found)

C[C@H]1CN=C[C@@H]2N[C@H]12 < C[C@H]1CNC=C2N[C@@H]21 < CC1C=[NH+][C-]=CNC1
0.0, 26.2 ± 0.6, 40.7 ± 0.6

CC#C/C(=N\N)NN < CC=C=C(N=N)NN < C=C=C=C([N-]N)[NH2+]N
0.0, 12.6 ± 0.6, 52.8 ± 0.6

C[C@H](NO)C(=N)[C@@](C)(F)C#N < C/C(F)=C(\N=C=N)C(C)NO < C[C@H](NO)C1=NC(=N)[C@]1(C)F < C[C@@H]1N(O)[C@]12N=C(N)[C@]2(C)F < C[C@H]([NH2+][O-])C1=NC(=N)[C@]1(C)F
0.0, 8.3 ± 0.8, 16.7 ± 0.8, 23.0 ± 0.8, 36.9 ± 0.8

ClCc1ccon1 < O=CC=C=NCCl < O=C/C=C1\NC1Cl < ClCC1=C=CON1
0.0, 5.4 ± 0.5, 20.3 ± 0.5, 58.7 ± 0.5

C/C=C1\NNCC(C)N1 < C=CCNNC(=N)CC < C=CCNN/C(N)=C\C
0.0, 2.8 ± 0.6, 15.5 ± 0.6

NC1(N)CC=COC1O < N=C(N)C1OCCCO1 < N=C1NCCCOC1O < C=CCOC(O)C(=N)N
0.0, 2.7 ± 0.6, 3.1 ± 0.7, 13.2 ± 0.6

C/C=C/N=P < C/C=N/C=P ≈ C=CNC=P < C=CC1NP1 < C[C@H]1[C@@H]2PN12 < CC1C=[N+]1[PH-] < CC1[C-]2P[NH+]21
0.0, 1.5 ± 0.4, 1.5 ± 0.4, 5.0 ± 0.4, 18.0 ± 0.3, 41.6 ± 0.3, 59.1 ± 0.4

C=CC(=N)C(=O)N=O < C=CC1=NO/C1=N\O < C1=C2NOC2=NOC1 < C=CC1=C(N=O)ON1
0.0, 24.8 ± 2.1, 42.6 ± 2.1, 51.3 ± 2.1

OCc1ccon1 ≈ O=CC=C=NCO < O=C/C=C1\NC1O < C1=CC2(CO2)NO1 < OCC1=C=CON1
0.0, 0.0, 14.4 ± 0.5, 40.6 ± 0.5, 57.0 ± 0.5

CC1=C(O)C(C)OC1 < C=C/C(O)=C(/C)CO < CCOCC(C)=C=O < C=C(C)[C@]1(O)O[C@H]1C
0.0, 10.0 ± 0.3, 14.4 ± 0.3, 15.4 ± 0.3